[1,2] hydrogen shift: 12 computed examples (gas phase, no zero-point energy; closed-shell steps only)

barrier, reaction energy in eV
C/[O+]=C/CC1CC1 | COC[CH+]C1CC1 | 1.10 ± 0.01 | 0.48 ± 0.01
[c-]1nsc[nH+]1 | c1ncsn1 | 1.94 ± 0.02 | -1.99 ± 0.02
N=C=C(C=O)N=C1NN1 | N=C=C(C=O)[N-]C1=N[NH2+]1 | 1.96 ± 0.03 | 0.56 ± 0.03
O/N=C1/C/C(=N\S)C=NP1O | O/N=C1/CC(N[S-])=CN=P1=[OH+] | 2.09 ± 0.03 | 0.14 ± 0.03
CC[C@H]1PN=C[C@@H]1C | CC[C@H]1P=[NH+][CH-][C@@H]1C | 2.34 ± 0.03 | 0.71 ± 0.02
CC1=C(O)C(C)NN1 | CC1=C(O)C(C)[NH2+][N-]1 | 2.50 ± 0.03 | 1.32 ± 0.02
FC1=CNO1 | FC1[C]NO1 | 2.70 ± 0.02 | 1.10 ± 0.02
N=c1ccss1 | N=C1C[C]SS1 | 2.77 ± 0.02 | 1.76 ± 0.02
CN/N=C(/C)C(N)N | C/N=[NH+]/[C-](C)C(N)N | 3.10 ± 0.03 | 0.83 ± 0.02
C1#[N+][CH-]CO1 | [C]1CO[C]N1 | 3.22 ± 0.02 | 0.77 ± 0.02
CC1=C(C#N)P[C@H](Cl)N[C@H]1C | CC1=C(C)[C-](C#N)PC(Cl)[NH2+]1 | 3.23 ± 0.03 | 1.70 ± 0.03
OC=[SH+] | O[C][SH2+] | 3.82 ± 0.01 | 2.52 ± 0.01